Lowest calculated barriers found (gas phase, no zero-point energy; reactants and products apart; closed-shell steps only; from a machine-learned potential)

{
 "reactant": "C[Si]1(F)C=N1.Cc1ccc(F)o1",
 "reactions_kcal_mol": [
  {
   "product": "C[C@@]12C=C[C@@](F)(O1)N1[C@@H]2[Si@]1(C)F",
   "reaction_energy": -15.4,
   "barrier": 15.9,
   "error": 0.9,
   "type": "[4+2] cycloaddition"
  },
  {
   "product": "C=C1OC(F)=C[C@@H]1N1C[Si@@]1(C)F",
   "reaction_energy": -5.3,
   "barrier": 37.7,
   "error": 0.9,
   "type": "addition"
  },
  {
   "product": "C[C@@]1(C2=N[Si@@]2(C)F)C=C[C@@H](F)O1",
   "reaction_energy": -20.0,
   "barrier": 41.8,
   "error": 0.9,
   "type": "addition"
  },
  {
   "product": "C[C@@H]1C=C[C@@](F)(C[Si@@]2(F)C=N2)O1",
   "reaction_energy": -14.1,
   "barrier": 59.3,
   "error": 0.8,
   "type": "addition"
  }
 ]
}

{
 "reactant": "CCCC[C@@H](C)[C@@H](C)N",
 "reactions_kcal_mol": [
  {
   "product": "C=C.CC[C@@H](C)[C@@H](C)N",
   "reaction_energy": 25.1,
   "barrier": 96.7,
   "error": 2.1,
   "type": "loss of ethylene"
  },
  {
   "product": "CC=N.CCCCCC",
   "reaction_energy": 17.1,
   "barrier": 102.9,
   "error": 0.7
  },
  {
   "product": "C.CCCC/C(C)=C/N",
   "reaction_energy": 14.7,
   "barrier": 107.3,
   "error": 0.6,
   "type": "loss of methane"
  },
  {
   "product": "C=CN.CCCCCC",
   "reaction_energy": 20.1,
   "barrier": 110.8,
   "error": 0.6
  }
 ]
}

{
 "reactant": "C[Si@@]1(C#N)C[C@]1(N)OCO",
 "reactions_kcal_mol": [
  {
   "product": "C=O.C[Si@@]1(C#N)C[C@]1(N)O",
   "reaction_energy": 15.3,
   "barrier": 47.9,
   "error": 0.7,
   "type": "loss of formaldehyde"
  }
 ]
}

{
 "reactant": "CC[C@@H](O)[C@H](N)[SiH](C)C",
 "reactions_kcal_mol": [
  {
   "product": "CC[C@@H](O)[C@H]([NH3+])[Si-](C)C",
   "reaction_energy": 53.1,
   "barrier": 61.4,
   "error": 0.6,
   "type": "[1,3] hydrogen shift"
  },
  {
   "product": "CC/C=C(/N)[SiH](C)C.O",
   "reaction_energy": 8.9,
   "barrier": 67.2,
   "error": 0.6,
   "type": "loss of water"
  },
  {
   "product": "C/C=C\\C(N)[SiH](C)C.O",
   "reaction_energy": 14.4,
   "barrier": 70.4,
   "error": 0.6,
   "type": "loss of water"
  },
  {
   "product": "CCC(C=O)[SiH](C)C.N",
   "reaction_energy": 1.9,
   "barrier": 71.4,
   "error": 0.6,
   "type": "loss of ammonia"
  },
  {
   "product": "CC.C[SiH](C)C(N)C=O",
   "reaction_energy": 12.1,
   "barrier": 88.0,
   "error": 0.6,
   "type": "loss of ethane"
  }
 ]
}

{
 "reactant": "CONC1CC1=O",
 "reactions_kcal_mol": [
  {
   "product": "C=C([O-])/C=[NH+]/OC",
   "reaction_energy": -2.7,
   "barrier": 9.1,
   "error": 0.5,
   "type": "ring opening"
  },
  {
   "product": "COC(=O)CC=N",
   "reaction_energy": -83.0,
   "barrier": 28.7,
   "error": 0.5
  },
  {
   "product": "C=CNOC.[C-]#[O+]",
   "reaction_energy": -21.1,
   "barrier": 34.6,
   "error": 0.5,
   "type": "retro-[2+1] cycloaddition"
  }
 ]
}

{
 "reactant": "CCC1(C(O)O)C(C)=C1P",
 "reactions_kcal_mol": [
  {
   "product": "CCC1=C(C)C1P.O=CO",
   "reaction_energy": 6.0,
   "barrier": 41.4,
   "error": 0.7,
   "type": "loss of formic acid"
  },
  {
   "product": "CCC1(C=O)C(C)=C1P.O",
   "reaction_energy": 7.4,
   "barrier": 46.9,
   "error": 0.7,
   "type": "loss of water"
  },
  {
   "product": "CC/C(=C(/C)C=P)C(O)O",
   "reaction_energy": -23.4,
   "barrier": 61.6,
   "error": 0.8
  },
  {
   "product": "CCC(C(C)=C=P)C(O)O",
   "reaction_energy": -16.0,
   "barrier": 63.6,
   "error": 2.2
  }
 ]
}